Partners for CC(=C=O)c1ccncc1: lowest calculated barriers found (gas phase, no zero-point energy; relative to separate molecules; ±4 kJ/mol)

formic acid: CC(C(=O)OC=O)c1ccncc1, barrier 76 kJ/mol, ΔE -91 kJ/mol
1-methoxybutadiene: CO[C@@H]1C=CCC(=O)[C@]1(C)c1ccncc1, barrier 89 kJ/mol, ΔE -163 kJ/mol
nitric acid: CC1(c2ccncc2)ON(O)OC1=O, barrier 140 kJ/mol, ΔE -98 kJ/mol
hydrogen fluoride: CC(C(=O)F)c1ccncc1, barrier 143 kJ/mol, ΔE -115 kJ/mol
hydrogen sulfide: C/C(C(=O)S)=C1\C=CN=CC1, barrier 148 kJ/mol, ΔE -5 kJ/mol
hydrogen cyanide: C=C(C(=O)C=N)c1ccncc1, barrier 155 kJ/mol, ΔE -33 kJ/mol